Isomers, calculated energies in kcal/mol (gas phase, no zero-point energy; best shapes found; ±0.5 kcal/mol)

CCC/C(F)=C(\Br)C=O  0.0
O=CC(Br)C1(F)CCC1  4.0
CC/C=C(F)/C(Br)=C\O  5.8
CC[C@@]1(F)C[C@]1(Br)C=O  8.3

---

O=CC1=NC=COC1  0.0
C=C(C=O)/N=C\C=O  10.8
O=C=C1COCC=N1  11.0
O=C1C2=NC1COC2  54.9

---

ON1C[C@@H](S)[C@@H]1F  0.0
C[C@@H](S)[C@H](F)N=O  2.1
ON(CF)CC=S  3.1
[O-][NH+]1CC(S)C1F  22.0

---

O=CC1=CCSC1  0.0
O/C=C1/C=CSC1  6.5
O/C=C1/C[C]SC1  52.2
O[C@@H]1C2=C[C@@H]1SC2  84.1